Isomers, calculated energies in kcal/mol (electronic energies, gas phase; best shapes found; machine-learned potential)

C/C=C(/C)C(=S)Cl  0.0
CC(=C=S)C(C)Cl  2.6 ± 0.5
C=C/C(C)=C(\S)Cl  4.9 ± 0.5
C/C=C(/C)[C]SCl  20.1 ± 0.5
CC1C/C1=C(\S)Cl  22.9 ± 0.5

C/C=N/C(C)CC=N  0.0
CCN1N=CCC1C  4.5 ± 0.6
CC[NH+]1[N-]C=CC1C  40.3 ± 0.6
CCN1N[C]CC1C  43.6 ± 0.6

C[C@@H]1C=NC/C1=C\[C@@H](C)Cl  0.0
C=NCC(=C=CC)C(C)Cl  32.9 ± 0.7
C=NC[C@@H](C)C#C[C@@H](C)Cl  35.3 ± 0.7

FC1=CC2CCCC2=C[CH+]1  0.0
CC1CC12C=C[C+](F)C=C2  0.2 ± 0.7
C=CCC1=C[CH+]C(F)=CC1  19.1 ± 0.7
CC1C[C+]2C=CC1(F)C=C2  56.0 ± 0.7

CC(Cl)(OCS)C(=O)CC=O  0.0
C=COC(=O)C(C)(Cl)OCS  2.6 ± 0.8
C=CO[C@@]1(O)SCO[C@]1(C)Cl  2.7 ± 0.8

OCC1NC=NS1  0.0
NC1COC=NS1  2.9 ± 0.5
N=CCS/N=C\O  9.3 ± 0.5
C1O[C@@H]2NS[C@H]1N2  9.4 ± 0.5
N=CCO/C=N\S  22.5 ± 0.5
NC1C[S+]1/N=C\[O-]  23.4 ± 0.5
N=CCOCN=S  48.5 ± 2.1
C1N=S2NC2CO1  51.4 ± 0.5